Calculated barriers for different R in [R]C[O-] ([1,2] hydrogen shift) (gas phase, no zero-point energy; closed-shell steps only; lowest routes found; from a machine-learned potential)

R = ethyl: CCC[O-] → CC[CH-]O

R,barrier / kJ/mol,reaction energy / kJ/mol
acetyl,179 ± 1,+15 ± 1
4-cyanophenyl,180 ± 3,0 ± 3
carboxy,181 ± 1,+3 ± 1
4-(trifluoromethyl)phenyl,189 ± 4,+17 ± 4
4-pyridyl,189 ± 3,+21 ± 2
methoxycarbonyl,193 ± 1,+18 ± 1
4-chlorophenyl,200 ± 3,+46 ± 3
phenyl,202 ± 2,+53 ± 1
4-methylphenyl,204 ± 2,+58 ± 2
2-thienyl,205 ± 2,+55 ± 2
isopropenyl,205 ± 1,+46 ± 8
ethynyl,206 ± 1,+39 ± 1
2-furyl,207 ± 2,+72 ± 1
4-fluorophenyl,208 ± 3,+67 ± 3
cyano,208 ± 1,+70 ± 1
trimethylsilyl,209 ± 2,+88 ± 2
4-methoxyphenyl,209 ± 2,+72 ± 2
propynyl,209 ± 1,+44 ± 1
4-aminophenyl,210 ± 3,+68 ± 3
carbamoyl,212 ± 2,+70 ± 1
vinyl,212 ± 1,+75 ± 8
dimethylphosphino,229 ± 2,+107 ± 2
trifluoromethyl,229 ± 2,+101 ± 2
difluoromethyl,230 ± 2,+109 ± 2
methylsulfonyl,233 ± 2,+88 ± 2
methoxymethyl,234 ± 1,+123 ± 1
H,240 ± 1,+132 ± 8
ethyl,241 ± 1,+138 ± 8
cyclopropyl,244 ± 1,+136 ± 8
benzyl,244 ± 2,+144 ± 2
methyl,244 ± 1,+146 ± 8
isopropyl,244 ± 1,+145 ± 1
tert-butyl,244 ± 1,+144 ± 1
allyl,246 ± 1,+140 ± 1
cyanomethyl,250 ± 2,+144 ± 2
propargyl,250 ± 1,+148 ± 1
methylsulfinyl,252 ± 2,+112 ± 2
carboxymethyl,259 ± 1,+151 ± 1
dimethylamino,260 ± 2,+153 ± 8
acetamido,271 ± 2,+161 ± 2
methoxy,275 ± 1,+169 ± 1
fluoro,301 ± 1,+190 ± 1